Computed activation energies (electronic energies, gas phase; closed-shell steps only)

CCSC(C)(C(N)=S)N(C)O
  CCSC(C)(C(=N)S)N(C)O   Ea = 40.8 ± 0.8 kcal/mol
  C=NC(C)(SCC)C(N)=S.O   Ea = 61.0 ± 0.8 kcal/mol
  CCSC(C)N(C)O.N=C=S   Ea = 89.8 ± 0.8 kcal/mol

C[C@H]1C=CN[C@]1(F)S
  CC1C=CNC1=S.F   Ea = 27.0 ± 0.6 kcal/mol
  C[C@H]1CC=[NH+][C@]1(F)[S-]   Ea = 32.1 ± 0.6 kcal/mol
  C[C@H]1C=C[NH2+][C@]1(F)[S-]   Ea = 32.1 ± 0.6 kcal/mol
  CC1C=CN=C1S.F   Ea = 37.1 ± 0.6 kcal/mol
  CC1C=CN=C1F.S   Ea = 48.4 ± 0.6 kcal/mol
  Cc1cc[nH]c1F.S   Ea = 50.2 ± 0.6 kcal/mol

C[C@H]1C=C(SCO)[C@H]1F
  C=O.C[C@H]1CC(=S)[C@H]1F   Ea = 37.4 ± 0.6 kcal/mol
  C=O.C[C@H]1C=C(S)[C@H]1F   Ea = 53.6 ± 0.6 kcal/mol

C#C[C@]12CNCC[C@H]1O2
  C#CC1CNCCC1=O   Ea = 57.7 ± 2.1 kcal/mol
  C=C=C1CNCC=CO1   Ea = 67.6 ± 0.7 kcal/mol
  C#CC1CCNCC1=O   Ea = 69.2 ± 2.1 kcal/mol

CC(C)(O)C(C)(CN)CO
  C=C(C)C(C)(CN)CO.O   Ea = 68.6 ± 0.7 kcal/mol
  C=C(CN)C(C)(C)O.CO   Ea = 84.3 ± 2.1 kcal/mol
  C/C(=C/N)C(C)(C)O.CO   Ea = 87.5 ± 2.1 kcal/mol
  C=N.CC(CO)C(C)(C)O   Ea = 104.8 ± 0.7 kcal/mol

CC[C@]12SC[C@H]1S2
  CCC1=C(S)CS1   Ea = 40.2 ± 0.5 kcal/mol
  CCC1SCC1=S   Ea = 40.7 ± 0.5 kcal/mol
  CCC(=S)C1CS1   Ea = 42.0 ± 0.6 kcal/mol
  C/C=C1/SCC1S   Ea = 42.7 ± 0.5 kcal/mol
  C=CSC(=S)CC   Ea = 45.8 ± 2.1 kcal/mol
  CC[C-]1C2CS[S+]12   Ea = 47.0 ± 2.1 kcal/mol
  CCC1(S)C=CS1   Ea = 65.5 ± 0.5 kcal/mol